Computed reactions and their energies (gas phase, no zero-point energy; relative to separate molecules; products apart, ions in contact; closed-shell steps only; machine-learned potential, ±0.6 kcal/mol)

From CP(C)C/N=C\Cl
→ Cl.[C-]#[N+]CP(C)C: ΔE 17.6 kcal/mol
→ C[P+]1(C)C=NC1.[Cl-]: ΔE 26.5 kcal/mol
→ C=NCCl.C=PC: ΔE 35.3 kcal/mol
→ CP1CC=NC1.Cl: ΔE 0.9 kcal/mol
→ C=PC.[CH2-]/[NH+]=C\Cl: ΔE 68.0 kcal/mol

From C#N.C/N=C/C(C)(C)C
→ C=NC(C=N)C(C)(C)C: ΔE -5.2 kcal/mol
→ C=NC(N=C)C(C)(C)C: ΔE 0.1 kcal/mol

From C/C=C(\C)C(Cl)=C(C)C
→ C=C(C)/C(Cl)=C(/C)CC: ΔE 1.8 kcal/mol

From C=CCNOC(C)N=C(C)C
→ C=C(C)/N=C/C.C=CCNO: ΔE 19.8 kcal/mol
→ C=CCNOC(C)NC(=C)C: ΔE 4.3 kcal/mol
→ CC(C)=N[C@]1(C)ONC[C@@H]1C: ΔE -19.9 kcal/mol

From C[C@]12CC[C@H]1N=N2
→ CC1=CCC1.N#N: ΔE -53.1 kcal/mol
→ CC1=NN=CCC1: ΔE -32.5 kcal/mol
→ C=C.CC1=CN=N1: ΔE 58.4 kcal/mol
→ C=CC1NN=C1C: ΔE -4.5 kcal/mol
→ C=CC1(C)C=NN1: ΔE -0.3 kcal/mol

From O=S(=O)(O)OCCCCBr
→ O=S(=O)=O.OCCCCBr: ΔE 27.6 kcal/mol
→ O=S(=O)([O-])[OH+]CCCCBr: ΔE 14.8 kcal/mol
→ Br.C=CCCOS(=O)(=O)O: ΔE 20.6 kcal/mol
→ Br.O=S1(=O)OCCCCO1: ΔE 9.5 kcal/mol
→ O=S1(O)(O)OCCC1CBr: ΔE 39.7 kcal/mol

From C/N=C/C1CO1.C=C/C=C\OC
→ CO[C@H]1C=CCN(C)[C@@H]1[C@H]1CO1: ΔE -26.5 kcal/mol

From C=COC.C=NCCC(=O)O
→ C=NCCC(=O)OC(C)OC: ΔE -19.5 kcal/mol